Ring closure (ring of 6): 6 computed examples (electronic energies, gas phase; closed-shell steps only; ±3 kJ/mol)

reaction energy, barrier in kJ/mol
C#C/C(=N\C=N\C=O)NCC → CCNC1=C=CN(C=O)C=N1: -34, 66
C=C/C(CC)=N\C=O → CCC1=CCOC=N1: -11, 102
C=C=C(CCN)OCF → FCOC1=[C-]C[NH2+]CC1: 173, 179
C=C=C=C(C(=C)C)N(C)C → CC1=C(N(C)C)C#CCC1: 74, 182
C#CC(Cl)=C=C=C → ClC1=C=CCC#C1: 184, 225
C=C1C(=C=C=N)C1C → CC1C2=C1CNC#C2: 198, 244